Calculated relative energies of isomers, kcal/mol (gas phase, electronic energies; best shapes found; from a machine-learned potential, ±0.7 kcal/mol)

| isomer | energy |
|---|---|
| O=C1C=C[C@]2(C1)SCC[C@H]2O | 0.0 |
| C#C[C@]1(CC=O)SCC[C@H]1O | 42.4 |
| C=C=C(CC=O)SCCC=O | 48.4 |
| C#CC(C=O)(CC=O)SCC | 54.4 |
| O=C1C[C-]2[S+]3CCC(O)C23C1 | 54.5 |
| C=COC=C=C1SCCC1O | 54.6 |
| C=C=C(CC=O)C(O)CC=S | 55.8 |
| C#C/C(=C\C=O)C(O)CCS | 56.6 |

| isomer | energy |
|---|---|
| CC[C@H]1CO[C@@]1(F)C#N | 0.0 |
| CC/C=C/OC(F)C#N | 7.4 |
| CCC(C=O)N=C=CF | 26.5 |

| isomer | energy |
|---|---|
| CC1=[N+]2O[BH-]2CCO[Si]1(C)S | 0.0 |
| C[C@]1(N=O)BCCO[Si@]1(C)S | 27.6 |
| C/C(BCCO[Si](C)=S)=N\O | 32.0 |
| C=CB[C@](C)(N=O)[Si@](C)(O)S | 33.4 |
| CC(BCCO[Si](C)=S)N=O | 47.9 |
| C[C@]1(N=O)[BH2-]CC=[O+][Si@]1(C)S | 50.0 |

| isomer | energy |
|---|---|
| C/C=N\N=C(\CN)NC | 0.0 |
| CC/N=N/C(=C\N)NC | 10.3 |
| C=N/C(CN)=N/NCC | 13.2 |
| CC/N=N/C(CN)=N/C | 16.9 |

| isomer | energy |
|---|---|
| CN[C@]1(C(C)=N)C[C@H]1C=O | 0.0 |
| CNC1=C(C)CON=C1C | 16.8 |
| C/N=C1/CCCON=C1C | 19.2 |
| CN[C@]12C[C@H]1CON=C2C | 26.7 |
| C=CC/C(NC)=C(/C)N=O | 34.1 |

| isomer | energy |
|---|---|
| C=C(C(P)=C=O)C(C)Br | 0.0 |
| CC(Br)C1=C(P)C(=O)C1 | 1.1 |
| C=CC1(Br)CC(O)=C1P | 13.8 |
| C[C@H](Br)C1=C(P)[C@@H]1C=O | 28.7 |
| CC(Br)C1=C(P)C(O)=C1 | 46.2 |